[R]C1CO1 with methanethiol: computed barriers against R (gas phase, no zero-point energy; relative to separate molecules; lowest routes found; machine-learned potential)

R = chloro: CS.ClC1CO1 → CSC(Cl)CO

| R | barrier (kcal/mol) | reaction energy (kcal/mol) |
|---|---|---|
| 4-methylphenyl | 40.4 ± 0.8 | -33.6 ± 0.8 |
| cyano | 49.4 ± 2.1 | -37.4 ± 0.5 |
| H | 49.5 ± 0.4 | -37.8 ± 0.3 |
| 2-hydroxyethyl | 50.5 ± 0.6 | -32.4 ± 0.6 |
| chloro | 51.4 ± 2.1 | -36.8 ± 0.4 |